Isomers, calculated energies in kJ/mol (gas phase, electronic energies; best shapes found; from a machine-learned potential, ±1.5 kJ/mol)

isomer,energy
C=CC(CC=O)C1CC1,0
C=CO/C=C/C=C/CC,13
C=CC/C=C/COC=C,41
C=COC/C=C/C1CC1,63

---

isomer,energy
O=C=COC(=O)Cl,0
O=C(Cl)C1OC1=O,3
O=C1O[C@@]2(Cl)O[C@@H]12,107